Computed reactant, transition state and product (gas phase, no zero-point energy; from a machine-learned potential, ±2 kJ/mol)

NC(O)C1=CNO1 → N=CC(=O)C(N)O (ring opening)

13
reactant, positions in Å
N -0.826 -0.287 1.670
C 0.276 -0.654 0.810
O 1.501 -0.269 1.384
C 0.106 0.022 -0.505
C 0.795 0.680 -1.440
N -0.335 0.618 -2.338
O -1.081 -0.030 -1.234
H -1.685 -0.179 1.146
H -0.972 -0.981 2.390
H 0.366 -1.732 0.656
H 1.349 0.609 1.750
H 1.788 1.030 -1.641
H -0.796 1.521 -2.447

13
transition state, 76 kJ/mol above the reactant
N -0.837 -0.202 1.617
C 0.278 -0.630 0.803
O 1.494 -0.163 1.328
C 0.062 -0.108 -0.585
C 0.793 0.599 -1.475
N -0.204 0.854 -2.432
O -1.116 -0.258 -1.199
H -1.692 -0.183 1.075
H -0.967 -0.815 2.408
H 0.396 -1.716 0.760
H 1.332 0.747 1.599
H 1.843 0.735 -1.661
H -0.897 1.490 -2.039

13
product, -253 kJ/mol relative to the reactant
N -0.763 -0.415 1.795
C 0.264 -0.428 0.803
O 1.354 0.399 1.173
C -0.297 0.070 -0.528
C 0.704 0.433 -1.597
N 0.340 0.839 -2.746
O -1.486 0.163 -0.732
H -1.676 -0.385 1.360
H -0.705 -1.194 2.431
H 0.701 -1.417 0.626
H 0.975 1.072 1.748
H 1.758 0.332 -1.365
H -0.684 0.877 -2.766

Changing bonds at start, saddle and product (Å; atoms numbered as listed): N6–O7 1.48, 1.89, 2.80


OC1[BH2-][S+]2COC1S2 → O[C@@H]1BSCO[C@@H]1S

15
reactant, positions in Å
B 0.422 0.010 -1.338
C -0.477 0.988 -0.397
O -1.712 1.378 -0.990
C -0.787 0.296 0.928
O 0.383 0.126 1.700
C 1.255 -0.854 1.186
S 0.454 -1.656 -0.251
S -1.407 -1.396 0.563
H 1.594 0.262 -1.450
H -0.127 -0.316 -2.359
H 0.062 1.902 -0.131
H -1.831 0.835 -1.771
H -1.524 0.814 1.536
H 1.459 -1.596 1.954
H 2.169 -0.410 0.794

15
transition state, 263 kJ/mol above the reactant
B 0.332 -0.327 -1.354
C -0.260 0.824 -0.405
O -1.195 1.667 -1.057
C -0.916 0.203 0.841
O 0.018 -0.437 1.717
C 1.314 -0.657 1.265
S 1.420 -1.482 -0.359
S -2.235 -0.920 0.360
H 1.067 -0.007 -2.273
H -0.533 -1.039 -1.849
H 0.516 1.504 -0.042
H -1.876 1.099 -1.430
H -1.411 0.979 1.429
H 1.802 -1.290 2.000
H 1.888 0.266 1.134

15
product, -46 kJ/mol relative to the reactant
B 0.665 -0.136 -1.356
C -0.105 0.925 -0.481
O -1.015 1.766 -1.172
C -0.836 0.239 0.687
O -0.001 -0.502 1.555
C 1.352 -0.625 1.209
S 1.652 -1.299 -0.463
S -2.196 -0.819 0.075
H 0.582 -0.230 -2.535
H -1.393 -1.750 -0.459
H 0.628 1.608 -0.034
H -1.708 1.197 -1.521
H -1.350 1.003 1.272
H 1.781 -1.323 1.920
H 1.877 0.330 1.276

Bond lengths, start to saddle to product (Å; atoms in order): B1–H10 1.20, 1.22, 2.77; S7–S8 2.05, 3.77, 3.92; S8–H10 3.37, 2.79, 1.34